[3,3] sigmatropic shift, calculated reaction energy and barrier (gas phase, no zero-point energy; closed-shell steps only)

(reaction energy, barrier; kcal/mol)
C=CC(Cl)C/C(F)=C/C | C=C(F)C(C)C/C=C/Cl | 2.0 ± 0.6 | 45.1 ± 0.6
C=C=C1OCC(C=C)O1 | C=C1CC=CCOC1=O | -46.5 ± 0.4 | 23.6 ± 0.4
C=CC(=O)C(C)(C=C)CO | C/C(=C\CCC=C=O)CO | 5.0 ± 0.4 | 52.7 ± 0.4
C=CC(O)CC1=CC1 | C=C1CC1C/C=C/O | -15.6 ± 0.3 | 31.9 ± 0.3
C#CCNC(=O)NB(O)O | C=C=COC(=N)NB(O)O | 20.0 ± 0.7 | 55.1 ± 0.8
CC(Cl)(C=S)C=C=O | C#COS/C=C(\C)Cl | 50.3 ± 0.6 | 57.9 ± 0.6
C=CC1(CC)BC1=C=O | B=C1C(=O)CC=C1CC | -13.8 ± 0.6 | 37.8 ± 0.6
C=C(C)C(CC)OC=O | CC/C=C(\C)COC=O | 2.1 ± 0.4 | 43.0 ± 0.4
C=C1N=C(OC#CC)SN1 | CC#COC(=S)N1CC1=N | 23.7 ± 0.7 | 56.1 ± 2.1
C=NC(C)C=C=CC | C#CC(C)C/N=C/C | -2.7 ± 0.6 | 31.9 ± 0.6
C=NC(=C)C(C)C(=N)F | C=C=NCN/C(F)=C/C | 18.5 ± 0.6 | 44.2 ± 0.6
C=NCC(N)(C#N)NOC | C=NCN=C=C(N)NOC | 35.9 ± 0.7 | 51.9 ± 0.7